Calculated reactions (gas phase, no zero-point energy)

O=[C:4]=C(CO)[O:3][CH:2]=C=[CH2:1]>>O=[C:4](C(CO)=[O:3])[CH2:1]C#[CH:2]
broken C2-O3; formed C1-C4
activation energy 28 ± 1 kcal/mol

C=[C:1]=[CH:2]OC(=[C:3]=O)[CH2:4]O>>C=[CH:1][CH:2]1O/C(=[CH:4]\O)[C:3]1=O
broken C4-H5; formed C1-H5, C2-C3
activation energy 45 ± 2 kcal/mol

C=C=CO[C:1](=C=[O:2])[CH2:3][OH:4]>>C=C=CO[C:1]#C[OH:2].[CH2:3]=[O:4]
broken C1-C3, O4-H5; formed O2-H5
activation energy 56 ± 1 kcal/mol

C=C=CO[C:1](C[OH:3])=[C:2]=O>>C=C=CO[CH:1]1C[O:3][C:2]1=O
broken O3-H4; formed C1-H4, C2-O3
activation energy 58 ± 1 kcal/mol

C/C(C=[CH2:1])=C/C(S)=[CH2:2]>>CC1=C[CH2:1][CH2:2]C(S)=C1
formed C1-C2
activation energy 27 ± 1 kcal/mol

C/C(=C/C(=[CH2:3])[SH:4])[CH:2]=[CH2:1]>>CC1=CC(=[S:4])[CH2:3][CH:2]1[CH3:1]
broken S4-H5; formed C1-H5, C2-C3
activation energy 42 ± 1 kcal/mol